Calculated barriers (electronic energies, gas phase; relative to separate molecules; closed-shell steps only; from a machine-learned potential)

From C[Si](C)(C)CCCl.F
- C.C[Si](C)(F)CCCl: barrier 1.63 ± 0.02 eV
- C[Si](C)(C)CCF.Cl: barrier 1.73 ± 0.03 eV
- CCCl.C[Si](C)(C)F: barrier 1.85 ± 0.02 eV
From C=CN(C)C.ClCCc1ccncc1
- CN(C)[C@@H]1C[C@H]2C=C(CCCl)[C@@H]1C=N2: barrier 1.33 ± 0.04 eV  ([4+2] cycloaddition)
- CN(C)[C@@H]1C[C@@H]2C=N[C@H]1C=C2CCCl: barrier 1.46 ± 0.04 eV  ([4+2] cycloaddition)
From C/C=N/[Si@@]1(C)CN[C@H]1O
- C/C=N/[Si](C)(C=O)CN: barrier 1.58 ± 0.03 eV
- C/C=[NH+]/[Si-](C)CNC=O: barrier 1.65 ± 0.03 eV
From CP/C=C(\C)O.C[C@@H]1P[C@H]1O
- CPC[C@@](C)(O)O[C@@H]1P[C@H]1C: barrier 1.96 ± 0.03 eV  (addition)
From C=C1N(O)CCSN1Cl
- ON1CCSN=C1CCl: barrier 0.94 ± 0.09 eV  ([1,3] shift of a group)
- C/C(=N\Cl)N(O)CC=S: barrier 2.05 ± 0.09 eV
From CBC.CC(C)(C)CCCl
- C.CBCC(C)(C)CCCl: barrier 1.73 ± 0.03 eV
- C.CBC(Cl)CC(C)(C)C: barrier 1.82 ± 0.03 eV
From CC(N)Cl.O=[O+][O-]
- CC(=[NH2+])Cl.[O-]OO: barrier 0.86 ± 0.09 eV  (hydrogen transfer between molecules)
- CC(Cl)NOOO: barrier 1.18 ± 0.09 eV  (addition)
- NC(Cl)COOO: barrier 1.46 ± 0.09 eV  (addition)
From CO[C@@]1(SC)[C@@H](C)[C@@H]1O
- C=CC(CO)(OC)SC: barrier 2.82 ± 0.03 eV
- COC1(SC)C=C1C.O: barrier 3.43 ± 0.03 eV  (loss of water)
- CO.CSC1=C(O)C1C: barrier 3.56 ± 0.03 eV  (loss of methanol)